Calculated start, saddle point and product (gas phase, electronic energies; ±2 kJ/mol)

N/C=N/C1CCOC1 → N=CNC1CCOC1 ([1,3] hydrogen shift)

18
reactant, positions in Å
N -1.5 2.5 -1.7
C -0.7 1.5 -1.2
N -0.7 1.3 0.1
C 0.2 0.3 0.6
C 0.9 -0.7 -0.3
C 1.3 -1.8 0.7
O 0.4 -1.7 1.8
C -0.5 -0.6 1.6
H -1.8 2.3 -2.7
H -2.3 2.8 -1.1
H -0.1 1.0 -1.9
H 1.0 0.8 1.2
H 1.7 -0.3 -0.9
H 0.1 -1.1 -1.0
H 1.2 -2.8 0.2
H 2.3 -1.7 1.0
H -0.7 -0.2 2.6
H -1.4 -1.0 1.2

18
transition state, 196 kJ/mol above the reactant
N -1.5 2.5 -1.7
C -0.7 1.4 -1.5
N -0.8 1.1 -0.2
C 0.1 0.3 0.5
C 0.9 -0.8 -0.3
C 1.3 -1.8 0.8
O 0.4 -1.5 1.9
C -0.6 -0.6 1.6
H -1.9 2.7 -2.6
H -1.6 2.2 -0.4
H -0.2 0.9 -2.3
H 0.8 1.0 1.0
H 1.7 -0.4 -0.8
H 0.2 -1.2 -1.0
H 1.2 -2.8 0.5
H 2.3 -1.6 1.1
H -0.9 -0.0 2.4
H -1.4 -1.1 1.1

18
product, 7 kJ/mol relative to the reactant
N -1.4 2.6 -1.9
C -0.7 1.6 -1.5
N -1.0 1.0 -0.3
C 0.0 0.3 0.4
C 0.7 -0.8 -0.4
C 1.2 -1.8 0.7
O 0.4 -1.5 1.9
C -0.5 -0.5 1.6
H -1.1 2.9 -2.8
H -1.6 1.5 0.3
H 0.1 1.2 -2.0
H 0.8 1.0 0.9
H 1.5 -0.5 -1.0
H -0.1 -1.3 -1.0
H 1.1 -2.8 0.5
H 2.3 -1.6 1.0
H -0.8 0.1 2.5
H -1.5 -1.0 1.3

Changing bonds at start, saddle and product (Å; atoms numbered as listed): N1–H10 1.01, 1.36, 2.43; N3–H10 2.49, 1.36, 1.01


CCC(O)(CN)NO → CCC(=O)CN.NO

20
reactant, positions in Å
C -0.1 -0.8 1.8
C 0.8 -0.0 0.9
C 0.3 0.1 -0.5
O 1.2 0.9 -1.2
C -1.1 0.8 -0.6
N -1.1 2.2 -0.1
N 0.1 -1.2 -1.2
O 1.1 -2.1 -0.9
H -0.2 -1.9 1.4
H 0.4 -0.9 2.8
H -1.1 -0.4 2.0
H 1.8 -0.5 0.8
H 0.9 1.0 1.3
H 1.0 0.8 -2.2
H -1.4 0.8 -1.7
H -1.9 0.2 -0.1
H -1.0 2.2 0.9
H -0.3 2.7 -0.5
H -0.7 -1.6 -0.8
H 1.6 -2.2 -1.8

20
transition state, 182 kJ/mol above the reactant
C 0.0 -0.9 1.8
C 0.8 -0.0 0.9
C 0.3 0.3 -0.5
O 1.1 0.9 -1.3
C -1.2 0.8 -0.5
N -1.2 2.2 -0.1
N 0.2 -1.0 -1.4
O 1.1 -2.1 -1.0
H -0.2 -1.9 1.3
H 0.5 -1.1 2.7
H -0.9 -0.4 2.1
H 1.8 -0.4 0.8
H 1.0 1.0 1.3
H 0.7 -0.2 -2.1
H -1.5 0.7 -1.5
H -1.8 0.3 0.2
H -1.0 2.3 0.9
H -0.4 2.7 -0.6
H -0.7 -1.5 -1.5
H 1.9 -1.7 -1.1

20
product, 34 kJ/mol relative to the reactant
C -0.3 -0.6 1.7
C 0.9 0.2 1.1
C 0.6 0.7 -0.3
O 1.5 0.5 -1.2
C -0.7 1.4 -0.6
N -1.0 2.5 0.3
N -0.1 -2.1 -1.5
O 1.2 -2.1 -2.1
H -0.5 -1.4 1.1
H 0.0 -0.9 2.8
H -1.2 0.0 1.8
H 1.8 -0.4 1.1
H 1.1 1.1 1.7
H -0.8 -2.2 -2.3
H -0.6 1.7 -1.6
H -1.5 0.6 -0.5
H -1.1 2.2 1.2
H -0.3 3.2 0.3
H -0.2 -3.1 -1.1
H 1.5 -1.3 -1.8

Bond lengths, start to saddle to product (Å; atoms in order): C3–N7 1.46, 1.57, 3.16; O4–H14 0.96, 1.41, 3.68; N7–H14 2.35, 1.18, 1.02


C=CC(C)(CN)CO → C/C=C(/C)CO.C=N

21
reactant, positions in Å
C 2.0 -0.1 0.9
C 0.8 -0.5 1.0
C -0.3 -0.3 -0.0
C -1.2 -1.5 -0.1
C -1.2 0.9 0.5
N -0.5 2.2 0.6
C 0.2 0.0 -1.4
O 0.9 -1.0 -2.0
H 2.8 -0.3 1.7
H 2.4 0.4 -0.0
H 0.5 -1.0 1.9
H -0.7 -2.4 -0.4
H -1.7 -1.7 0.9
H -2.1 -1.3 -0.7
H -1.6 0.7 1.5
H -2.0 1.0 -0.2
H 0.3 2.2 1.2
H -0.3 2.6 -0.3
H 0.8 0.9 -1.4
H -0.6 0.2 -2.1
H 1.6 -1.3 -1.4

21
transition state, 217 kJ/mol above the reactant
C 1.8 0.5 0.7
C 0.8 -0.5 0.8
C -0.2 -0.6 -0.1
C -1.3 -1.6 0.1
C -1.1 1.3 0.5
N -0.2 2.2 0.8
C 0.0 -0.2 -1.6
O 0.7 -1.3 -2.2
H 2.5 0.6 1.5
H 2.2 0.8 -0.3
H 0.7 -0.9 1.8
H -1.1 -2.5 -0.5
H -1.4 -1.9 1.1
H -2.3 -1.2 -0.2
H -1.8 0.8 1.2
H -1.5 1.3 -0.6
H -0.2 2.3 1.8
H 1.0 1.6 0.8
H 0.6 0.7 -1.6
H -0.9 -0.1 -2.1
H 1.5 -1.4 -1.7

21
product, 78 kJ/mol relative to the reactant
C 1.9 0.6 0.7
C 0.8 -0.4 0.8
C 0.0 -0.9 -0.2
C -1.0 -1.9 0.0
C -1.6 1.9 0.6
N -1.0 2.9 1.0
C 0.2 -0.5 -1.6
O 0.7 -1.6 -2.4
H 2.7 0.3 1.3
H 2.2 0.8 -0.3
H 0.6 -0.8 1.8
H -0.9 -2.8 -0.6
H -1.0 -2.2 1.1
H -2.0 -1.5 -0.2
H -2.1 1.2 1.3
H -1.6 1.7 -0.4
H -1.0 3.0 2.0
H 1.5 1.6 1.1
H 0.9 0.4 -1.7
H -0.7 -0.2 -2.1
H 1.5 -1.9 -2.1

Bond lengths, start to saddle to product (Å; atoms in order): C3–C5 1.55, 2.12, 3.36; N6–H18 1.01, 1.33, 2.82; C1–H18 3.78, 1.35, 1.09